Addition: 25 computed examples (gas phase, electronic energies; relative to separate molecules; closed-shell steps only; machine-learned potential)

barrier, reaction energy in kJ/mol
C=C(F)C(=S)Cl.NCC1(F)CO1 → NC[C@@]1(F)O[C@@H]1C/C(F)=C(\S)Cl: 191 ± 4, -80 ± 4
CCCNS.[O-]C1=C=[NH+]NN1 → CC(CNS)C1=C(O)NNN1: 310 ± 3, -138 ± 3
C[C@@H]1C[C@]1(C)P.O=C=C1CCS1 → C[C@]1(P)C[C@H]1C[C@]1(C=O)CCS1: 196 ± 9, -139 ± 4
FC1CON1.SC1=CSC1 → F[C@@H]1CON1[C@H]1SC[C@@H]1S: 174 ± 3, -114 ± 3
C#C/C(P)=C/C.C1N[C@@H]2C[C@@H]2O1 → CCC(P)=C=C[C@H]1[C@H]2NCO[C@@H]12: 279 ± 4, -104 ± 4
C=CCCSS.C=CP1CC1C → C=CCCSSCCP1CC1C: 209 ± 4, -104 ± 4
CCC(O)CP.CN(N)C(O)=S → CCC(O)CPC(O)([S-])[NH+](C)N: 257 ± 4, 41 ± 4
C/C=C(\C)SN.FC#CC12[CH-][S+]1O2 → C=CC(C)(SN)/C(=C/F)C12[CH-][S+]1O2: 118 ± 4, -214 ± 4
Cc1cc(N)no1.O=C1CCCO1 → C=C1ON=C(N)[C@@H]1[C@@]1(O)CCCO1: 202 ± 4, 67 ± 4
C/C(C=O)=N/O.CNSN=C=O → CNSNC(=O)C(C)(C=O)N=O: 129 ± 4, 6 ± 4
C=C(N)SN.O=c1o[nH]cc1O → C=C(N)SN[C@@H]1NOC(=O)[C@H]1O: 232 ± 4, -43 ± 4
NC#CC(=O)S.NC#CNCO → NC#CC(O)(S)NC#CNCO: 212 ± 4, 10 ± 4
CS/N=C(\C)N.C[SiH2]CBr → CSN([C@@H](C)N)[Si@H](C)CBr: 160 ± 3, -122 ± 3
CC/C=C\ON.O=C1NC1C=S → CCC[C@@H](ON)OC1=N[C@@H]1C=S: 89 ± 4, -60 ± 4
CCC(O)CP.CN(N)C(O)=S → CCC(O)CP[N+](C)(N)C(O)[S-]: 268 ± 4, 49 ± 4
CNP(C)C.N=CC(=O)ON → CN(P(C)C)C(O)(C=N)ON: 165 ± 3, -5 ± 3
C=C=C(O)[SiH3].O=CC1=[PH]=C1F → C=C(C(=O)[SiH3])[C@@]1(F)P[C@@H]1C=O: 53 ± 3, -267 ± 3
CC(C)(N)CS.CSC(=O)CS → CSC(O)(CS)SCC(C)(C)N: 163 ± 4, -27 ± 4
C=C(C)CCN1OO1.NC1CNS1 → C[C@@H](CCN1OO1)CN[C@@H]1CNS1: 277 ± 4, -68 ± 4
CCc1nsoso1.N=C=CCCO → CC[C@@]1([C@@H](C#N)CCO)NSOSO1: 106 ± 4, -155 ± 4
C/C(O)=C/N.C=CC/N=C/P → CC(O)(C=N)CCC/N=C/P: 123 ± 3, -107 ± 3
CSCC(=O)P.O[C@@H]1C=C[C@H]1S → CSC[C@](O)(P)[C@@H]1C=C(O)[C@@H]1S: 172 ± 4, -71 ± 4
C#C/C(F)=C\N.NC/C(S)=C/Cl → C=C(/C(F)=C\N)C(Cl)C(=S)CN: 84 ± 4, -155 ± 4
N[SiH](O)CCl.O=CCB(O)S → N[Si](O)(CCl)OCCB(O)S: 135 ± 3, -197 ± 3
C=CC(=O)CN(C)C.[CH2-][S+](C)C → [CH2-]C(C[S+](C)C)C(=O)CN(C)C: 121 ± 4, 64 ± 4